Calculated reactions, lowest barriers found (gas phase, no zero-point energy; products apart, ions in contact; from a machine-learned potential)

reaction, barrier, reaction energy (kcal/mol)
CCOC(Cl)C1CC1 >> CCOC=C1CC1.Cl  47.2 ± 0.6  30.8 ± 0.6
CCOC(Cl)C1CC1 >> C=C.OC(Cl)C1CC1  68.2 ± 0.6  19.5 ± 0.6
CCOC(Cl)C1CC1 >> C=CCC(Cl)OCC  71.1 ± 2.1  -5.6 ± 0.6
CCOC(Cl)C1CC1 >> C=C(C)C(Cl)OCC  73.2 ± 2.1  -6.9 ± 0.6
CCOC(Cl)C1CC1 >> CC[O+]1C=CCC1.[Cl-]  75.6 ± 0.6  38.8 ± 0.6
CCOC(Cl)C1CC1 >> CC/C=C(/Cl)OCC  77.9 ± 2.1  -4.3 ± 0.6